Calculated barriers (gas phase, electronic energies; closed-shell steps only)

# CN(CBr)C1CC1

| product | barrier (kcal/mol) |
|---|---|
| C/C=C/N(C)CBr | 69 ± 2 |
| C=CCN(C)CBr | 70 ± 2 |
| C=C(C)N(C)CBr | 73 ± 2 |
| CN1CCCC1Br | 75 ± 2 |
| C[NH+](CBr)C1[CH-]C1 | 80 ± 1 |